[1,5] hydrogen shift: 6 computed examples (electronic energies, gas phase; closed-shell steps only)

barrier, reaction energy in kcal/mol
- C=C/C=C(/C=O)COC → C/C=C\C(C=O)=C\OC: 37.2 ± 0.4, -0.7 ± 0.4
- C=C/C=C(\C=C)C(=O)[SiH3] → C=C=C(/C=C\C)C(=O)[SiH3]: 39.3 ± 0.6, 10.6 ± 0.6
- C=C/C=C(/C(=O)C1CCC1)[N+](=O)[O-] → C=C=C/C(C(=O)C1CCC1)=[N+](/[O-])O: 46.4 ± 0.9, 23.2 ± 0.9
- [BH3-]N=C=C1C=CC(=[O+]C)C=C1 → BN=C=C1C=CC(OC)=CC1: 60.0 ± 0.8, 17.4 ± 0.8
- C=C1OCC2=C(C2=O)C1=C=S → C=C1OC=C2C(=O)C2=C1C=S: 69.4 ± 0.8, 8.9 ± 0.8
- CC(=O)C1C=CC(=[NH2+])O1 → CC(=[OH+])C1C=C=C(N)O1: 85.0 ± 0.7, 70.5 ± 0.7